Calculated reactions, lowest barriers found (gas phase, no zero-point energy; products apart; closed-shell steps only; machine-learned potential)

Reactant: CCCC(Cl)(ON)/C(C)=N/N
Product: CCC/C(Cl)=C(\C)NN.N=O
Barrier: 223 ± 3 kJ/mol
Reaction energy: +163 ± 3 kJ/mol

Reactant: CCCC(Cl)(ON)/C(C)=N/N
Product: CCC/C(Cl)=C(/C)NN.N=O
Barrier: 242 ± 3 kJ/mol
Reaction energy: +176 ± 9 kJ/mol

Reactant: CCCC(Cl)(ON)/C(C)=N/N
Product: CCC[C@](Cl)(ON)[C@@H](C)N=N
Barrier: 339 ± 3 kJ/mol
Reaction energy: +44 ± 3 kJ/mol